Calculated relative energies of isomers, kcal/mol (gas phase, electronic energies; best shapes found; from a machine-learned potential, ±0.7 kcal/mol)

isomer,energy
C/C=C(\C)NC(N)=C=C=O,0.0
CC/C(C)=N\C(=N)C#CO,26.0
C/C=C(C)/N=C(\N)C#CO,26.2

isomer,energy
C=C(C#CC#N)OC=O,0.0
N#CC#CC1(C=O)CO1,23.9
N#CC#C[C@@]12CO[C@@H]1O2,43.6